Computed activation energies (gas phase, electronic energies; from a machine-learned potential, ±0.6 kcal/mol)

reactant: CC#C/C(C)=N/CN
product: C=NC(=C)C#CC.N
barrier: 43.9 kcal/mol

reactant: CC#C/C(C)=N/CN
product: CC=C=C(C)N1CN1
barrier: 89.4 kcal/mol